Computed reactions, easiest found (electronic energies, gas phase; products apart; closed-shell steps only; from a machine-learned potential)

{
 "reactant": "C[BH-](C)[NH2+]Cc1cccs1",
 "reactions_kcal_mol": [
  {
   "product": "C.CBNCc1cccs1",
   "barrier": 45.1,
   "reaction_energy": -10.8,
   "error": 0.7,
   "type": "loss of methane"
  },
  {
   "product": "CB(C)N.Cc1cccs1",
   "barrier": 76.9,
   "reaction_energy": -25.3,
   "error": 0.7
  },
  {
   "product": "C[BH-](C)[NH+]1CC12CC=CS2",
   "barrier": 78.3,
   "reaction_energy": 30.9,
   "error": 0.7
  },
  {
   "product": "C=[NH+][BH-](C)C.c1ccsc1",
   "barrier": 80.1,
   "reaction_energy": 24.9,
   "error": 2.2
  },
  {
   "product": "C[B-]1(C)C[NH2+]1.c1ccsc1",
   "barrier": 86.2,
   "reaction_energy": 14.3,
   "error": 0.7
  }
 ]
}


{
 "reactant": "C=C(Cl)/C(CC)=N/OC",
 "reactions_kcal_mol": [
  {
   "product": "CCC1=C(Cl)CN1OC",
   "barrier": 40.5,
   "reaction_energy": 21.5,
   "error": 0.6,
   "type": "ring closure (ring of 4)"
  },
  {
   "product": "C=C(Cl)/C(=C/C)[N-][OH+]C",
   "barrier": 66.4,
   "reaction_energy": 65.8,
   "error": 0.6,
   "type": "[1,4] hydrogen shift"
  },
  {
   "product": "C.C=C(Cl)/C(=C/C)N=O",
   "barrier": 76.9,
   "reaction_energy": 26.3,
   "error": 2.1,
   "type": "loss of methane"
  },
  {
   "product": "C#C/C(CC)=N/OC.Cl",
   "barrier": 78.2,
   "reaction_energy": 31.4,
   "error": 0.6,
   "type": "loss of hydrogen chloride"
  }
 ]
}


{
 "reactant": "S=C[C@@H]1CC[C@H]1Cl",
 "reactions_kcal_mol": [
  {
   "product": "Cl.S=CC1=CCC1",
   "barrier": 59.9,
   "reaction_energy": 18.0,
   "error": 0.5,
   "type": "loss of hydrogen chloride"
  },
  {
   "product": "S/C=C1\\CCC1Cl",
   "barrier": 62.2,
   "reaction_energy": 1.5,
   "error": 0.5,
   "type": "[1,3] hydrogen shift"
  },
  {
   "product": "Cl.S=CC1C=CC1",
   "barrier": 63.3,
   "reaction_energy": 24.5,
   "error": 0.5,
   "type": "loss of hydrogen chloride"
  }
 ]
}


{
 "reactant": "CC/C(C)=C(/C=O)CC=N",
 "reactions_kcal_mol": [
  {
   "product": "CC/C(C)=C1\\C=CNC1O",
   "barrier": 48.4,
   "reaction_energy": -5.7,
   "error": 0.7
  },
  {
   "product": "CCC(C)/C(=C/[O-])CC#[NH+]",
   "barrier": 64.7,
   "reaction_energy": 48.8,
   "error": 0.7,
   "type": "[1,4] hydrogen shift"
  },
  {
   "product": "CC[C@@]1(C)N=CC[C@H]1C=O",
   "barrier": 82.2,
   "reaction_energy": -11.9,
   "error": 0.8
  },
  {
   "product": "C/C=C(C)\\C(=C\\O)CC=N",
   "barrier": 96.7,
   "reaction_energy": 6.6,
   "error": 0.7,
   "type": "[1,5] hydrogen shift"
  }
 ]
}


{
 "reactant": "C#CC1C/C1=C\\PC",
 "reactions_kcal_mol": [
  {
   "product": "C#C/C=C(C)\\C=P\\C",
   "barrier": 38.5,
   "reaction_energy": -27.8,
   "error": 2.1
  },
  {
   "product": "C#C/C=C(C)/C=P/C",
   "barrier": 43.8,
   "reaction_energy": -27.9,
   "error": 2.1
  },
  {
   "product": "C#CCCC#CPC",
   "barrier": 70.0,
   "reaction_energy": -9.6,
   "error": 2.1
  }
 ]
}


{
 "reactant": "CNCCC(=S)OBr",
 "reactions_kcal_mol": [
  {
   "product": "CNCCC(=O)SBr",
   "barrier": 10.3,
   "reaction_energy": -39.2,
   "error": 2.1,
   "type": "[1,3] shift of a group"
  },
  {
   "product": "C[NH+]1CCC1([S-])OBr",
   "barrier": 23.7,
   "reaction_energy": 23.2,
   "error": 0.6,
   "type": "ring closure (ring of 4)"
  },
  {
   "product": "SC1(OBr)CCNC1",
   "barrier": 65.2,
   "reaction_energy": -4.7,
   "error": 0.6
  }
 ]
}


{
 "reactant": "CCCC1C=CC(N)=C1",
 "reactions_kcal_mol": [
  {
   "product": "CCCC1=CC=C(N)C1",
   "barrier": 33.2,
   "reaction_energy": -1.7,
   "error": 0.6,
   "type": "[1,5] hydrogen shift"
  },
  {
   "product": "CCCC1C=CC=C1N",
   "barrier": 50.1,
   "reaction_energy": 0.0,
   "error": 0.7,
   "type": "[1,5] shift of a group"
  },
  {
   "product": "NC1=CC[C@@H]2CCC[C@H]12",
   "barrier": 61.7,
   "reaction_energy": -14.6,
   "error": 0.6
  }
 ]
}


{
 "reactant": "C[C@@H]1N=C2N[C@H](CC[C@H]2O)O1",
 "reactions_kcal_mol": [
  {
   "product": "C/C=N/C(=N)C(O)CCC=O",
   "barrier": 27.3,
   "reaction_energy": 1.0,
   "error": 0.8
  },
  {
   "product": "C[C@@H](O)/N=C1\\NC=CC[C@H]1O",
   "barrier": 54.9,
   "reaction_energy": -13.8,
   "error": 0.8
  }
 ]
}